Calculated barriers (electronic energies, gas phase; relative to separate molecules)

Start: CN1N=C(C(=O)F)S1.ClC1=C=CC=C1
→ CN1N=C([C@]2(F)O[C@@]23C=CC=C3Cl)S1: barrier 12.8 ± 2.2 kcal/mol  ([2+1] cycloaddition)
→ CN1S[C@]2(C(=O)F)C3=CC=C[C@@]3(Cl)N12: barrier 18.2 ± 2.2 kcal/mol  ([2+2] cycloaddition)
→ CN1N=C([C@]2(F)OC3=C(Cl)[C@H]2C=C3)S1: barrier 31.8 ± 2.2 kcal/mol  ([4+2] cycloaddition)

---

Start: CC(C)CPCl.NSC1=CP1Cl
→ CC(C)CP(Cl)[C@H]1[C@H](SN)P1Cl: barrier 41.4 ± 0.8 kcal/mol  (addition)

---

Start: C=C=C([C@H](C)Cl)[C@H](C)N=C
→ C=C1CN2[C@@H](C)[C@]12[C@H](C)Cl: barrier 36.9 ± 0.8 kcal/mol
→ C/C=N/CCC#CC(C)Cl: barrier 50.7 ± 2.1 kcal/mol  ([3,3] sigmatropic shift)

---

Start: CNC1C=NB(C)C1
→ C[B-]12CNC(C=[NH+]1)C2: barrier 48.6 ± 0.6 kcal/mol
→ C=C(/C=N\BC)NC: barrier 49.8 ± 0.6 kcal/mol
→ C[NH2+]C1C=N[B-](C)=C1: barrier 51.1 ± 0.6 kcal/mol  ([1,3] hydrogen shift)
→ CB1CNC(C)C=N1: barrier 59.6 ± 0.6 kcal/mol
→ C=N.CB1CC=CN1: barrier 60.5 ± 0.6 kcal/mol
→ C=NB(C)C/C=N/C: barrier 73.9 ± 0.6 kcal/mol
→ [C-]#[N+]B(C)CCNC: barrier 76.7 ± 0.6 kcal/mol
→ C/N=C/C=N/B(C)C: barrier 94.1 ± 0.6 kcal/mol

---

Start: C[C@H]1CCS[C@]1(C)SN
→ CC1=[S+]CCC1C.N[S-]: barrier 51.3 ± 2.1 kcal/mol  (dissociation)
→ C/C(CCS)=C(/C)SN: barrier 67.4 ± 2.1 kcal/mol
→ C[C@@H](CC=S)[C@@H](C)SN: barrier 69.9 ± 2.1 kcal/mol

---

Start: N#COC(S)(CO)SS
→ N=C=O.OCC(=S)SS: barrier 19.1 ± 0.6 kcal/mol  (loss of isocyanic acid)
→ N=C=O.OCC(=[SH+])S[S-]: barrier 20.0 ± 0.6 kcal/mol  (loss of isocyanic acid)
→ O=C=NS.OCC(=S)S: barrier 56.1 ± 0.7 kcal/mol

---

Start: C/C(O)=C(/SO)C(C)O
→ CC(=O)C(=S)C(C)O.O: barrier 26.0 ± 0.6 kcal/mol  (loss of water)
→ CC(=O)[C@H](SO)[C@H](C)O: barrier 62.6 ± 0.6 kcal/mol
→ C/C(O)=C/SO.CC=O: barrier 70.8 ± 0.6 kcal/mol  (loss of acetaldehyde)

---

Start: C=C(C)/C(O)=C(\C)C=S
→ C=C(C)C(=O)/C(C)=C\S: barrier 5.6 ± 0.6 kcal/mol  ([1,5] hydrogen shift)
→ C=C(C)[C@]1(O)C[C@@H]1C=S: barrier 85.2 ± 2.1 kcal/mol